Calculated relative energies of isomers, kJ/mol (gas phase, no zero-point energy; best shapes found; from a machine-learned potential)

| isomer | energy |
|---|---|
| C=N/C=C1/OC=NO1 | 0 |
| C=NOC(=C=O)N=C | 87 ± 2 |
| C=N[C]C1OC=NO1 | 130 ± 2 |
| C=NC#CO/C=N/O | 206 ± 2 |
| C=NC#COCN=O | 277 ± 2 |

| isomer | energy |
|---|---|
| CC(=O)C1CC=NS1 | 0 |
| C=CC1(O)CC=NS1 | 68 ± 2 |
| C[C@H]1O[C@]12CC=NS2 | 102 ± 2 |

| isomer | energy |
|---|---|
| CC(=O)C1CCO1 | 0 |
| C[C@H]1O[C@@H]1CC=O | 14 ± 1 |
| C=C(O)C1CCO1 | 37 ± 1 |
| C/C(O)=C1/CCO1 | 45 ± 1 |

| isomer | energy |
|---|---|
| OC1(F)OCCN1Cl | 0 |
| O=C(F)N(O)CCCl | 4 ± 2 |
| O=C(Cl)N(O)CCF | 39 ± 2 |
| ON1CCOC1(F)Cl | 75 ± 2 |
| [O-][NH+]1CCOC1(F)Cl | 174 ± 2 |